Isomers by computed energy, kcal/mol (electronic energies, gas phase; best shapes found; from a machine-learned potential, ±0.6 kcal/mol)

isomer,energy
C[BH-](Br)C1CCC(C)OC1=[OH+],0.0
C[C@@H]1CC[C@@H](BBr)[C@](C)(O)O1,0.9
C[BH-](Br)C(C#[O+])CCC(C)O,18.3

isomer,energy
C=CC(=N)C1[BH2-][O+]=CC1,0.0
C=C1[BH2-][O+]=CCC=C1N,8.0
B/C(CC=O)=C(\N)C=C,10.0
BC1=CCOC1(N)C=C,16.3
BC(=C)/C(N)=C\CC=O,19.5
B[C@@]12C[C@@H]1OCC=C2N,24.0